Easiest reactions found, calculated (gas phase, electronic energies; reactants and products apart; machine-learned potential)

B=CC#C.C#CC#CPC
1. CPC#CC1=CC1C1=CB1; ΔE -173 ± 3 kJ/mol; activation energy 57 ± 3 kJ/mol
2. B=C=C=C/C(C#C)=C/PC; ΔE -171 ± 3 kJ/mol; activation energy 120 ± 3 kJ/mol

C[C@H]1[C@@H]2CC[C@@]1([SiH3])C2(N)N
1. C[C@H]1[C@@H]2CC[C@@]1([SiH3])C2=N.N; ΔE 39 ± 3 kJ/mol; activation energy 227 ± 3 kJ/mol
2. C[C@@H]1C([SiH3])=CC[C@@H]1[C-](N)[NH3+]; ΔE 202 ± 3 kJ/mol; activation energy 334 ± 3 kJ/mol

CCC(/N=C(/C)O)=C(F)F
1. CC/C(=N/C(C)=O)C(F)F; ΔE -43 ± 3 kJ/mol; activation energy 129 ± 3 kJ/mol

NNC(Br)C(=O)F
1. Br.N/N=C\C(=O)F; ΔE 26 ± 2 kJ/mol; activation energy 139 ± 2 kJ/mol
2. F.N/N=C/C(=O)Br; ΔE 47 ± 2 kJ/mol; activation energy 159 ± 2 kJ/mol
3. NN/C(Br)=C(\O)F; ΔE 93 ± 2 kJ/mol; activation energy 225 ± 2 kJ/mol
4. N.N=C(Br)C(=O)F; ΔE -23 ± 2 kJ/mol; activation energy 239 ± 2 kJ/mol
5. F.N/N=C\Br.[C-]#[O+]; ΔE 73 ± 2 kJ/mol; activation energy 253 ± 2 kJ/mol
6. O[C@]1(F)NN[C@@H]1Br; ΔE 85 ± 2 kJ/mol; activation energy 270 ± 2 kJ/mol
7. NN1[C@H](Br)[C@]1(O)F; ΔE 142 ± 2 kJ/mol; activation energy 325 ± 2 kJ/mol

CC(O)(CCC#N)ON
1. C=C(O)CCC#N.NO; ΔE 99 ± 3 kJ/mol; activation energy 145 ± 3 kJ/mol
2. CC1(ON)CCC(=N)O1; ΔE -14 ± 3 kJ/mol; activation energy 269 ± 3 kJ/mol
3. C/C(=C\CC#N)ON.O; ΔE 91 ± 3 kJ/mol; activation energy 272 ± 3 kJ/mol
4. C.N#CCCC(=O)ON; ΔE 1 ± 3 kJ/mol; activation energy 344 ± 3 kJ/mol
5. N=C1CCC(O)(ON)C1; ΔE 11 ± 3 kJ/mol; activation energy 408 ± 3 kJ/mol

CC1(S)C=NC1.O=NC1=C(F)C1
1. C[C@]1(S)CN2[C@@H]1ON=C1C[C@]12F; ΔE -237 ± 4 kJ/mol; activation energy 0 ± 4 kJ/mol
2. C[C@]1(S[C@@]2(F)C[C@@H]2N=O)C=NC1; ΔE -242 ± 4 kJ/mol; activation energy 92 ± 4 kJ/mol

C[C@H]1CO[C@@H](N)S/C1=C\Cl
1. CC(COC=N)C(=S)CCl; ΔE 20 ± 3 kJ/mol; activation energy 137 ± 3 kJ/mol
2. C[C@H]1CO[C@@H](N)[C@@H](Cl)C1=S; ΔE -20 ± 3 kJ/mol; activation energy 139 ± 3 kJ/mol
3. CC(CO)/C(=C/Cl)SC=N; ΔE 49 ± 3 kJ/mol; activation energy 254 ± 3 kJ/mol
4. C=C(C)/C(=C/Cl)SC(N)O; ΔE 41 ± 3 kJ/mol; activation energy 314 ± 3 kJ/mol
5. CC1=C([CH-]Cl)[SH+]C(N)OC1; ΔE 327 ± 3 kJ/mol; activation energy 357 ± 3 kJ/mol

CNC#CN.NC(S)CCF
1. CNC=C=N.NC(S)CCF; ΔE -42 ± 3 kJ/mol; activation energy 154 ± 3 kJ/mol
2. CN[C@H]([C]N)N[C@@H](S)CCF; ΔE -30 ± 3 kJ/mol; activation energy 191 ± 3 kJ/mol
3. CN[C][C@H](N)N[C@@H](S)CCF; ΔE -30 ± 3 kJ/mol; activation energy 207 ± 3 kJ/mol

O=C1CC(N2CO2)C1=O
1. O=C1CC=NCOC1=O; ΔE -281 ± 3 kJ/mol; activation energy 94 ± 3 kJ/mol
2. O=C1C/C(=N/CO)C1=O; ΔE -184 ± 3 kJ/mol; activation energy 186 ± 3 kJ/mol
3. O=C1C/C(=N\CO)C1=O; ΔE -177 ± 3 kJ/mol; activation energy 206 ± 3 kJ/mol

FC1(S)OC=C1Cl
1. O=C/C(Cl)=C(\F)S; ΔE -101 ± 2 kJ/mol; activation energy 93 ± 2 kJ/mol
2. O=C/C(Cl)=C(/F)S; ΔE -104 ± 2 kJ/mol; activation energy 99 ± 2 kJ/mol
3. O/C=C(/Cl)C(F)=S; ΔE -137 ± 2 kJ/mol; activation energy 149 ± 2 kJ/mol
4. C#CCl.O=C(F)S; ΔE 6 ± 2 kJ/mol; activation energy 264 ± 2 kJ/mol
5. FC1OC(S)=C1Cl; ΔE -17 ± 2 kJ/mol; activation energy 293 ± 2 kJ/mol

C#COC(=O)C1NCCCS1
1. C#COC(=O)/C=[NH+]/CCC[S-]; ΔE 163 ± 3 kJ/mol; activation energy 200 ± 9 kJ/mol
2. C#COC(=O)/C=[NH+]\CCC[S-]; ΔE 174 ± 3 kJ/mol; activation energy 218 ± 9 kJ/mol
3. C#COC(=O)C(S)NCC=C; ΔE 88 ± 3 kJ/mol; activation energy 333 ± 9 kJ/mol

C[SiH](C)C(C)(C#CCl)C=N
1. C#N.CC(=C=CCl)[SiH](C)C; ΔE 3 ± 3 kJ/mol; activation energy 165 ± 3 kJ/mol
2. CC1(C=N)C=C(Cl)[Si]1(C)C; ΔE -121 ± 3 kJ/mol; activation energy 221 ± 3 kJ/mol
3. CC(C#CCl)[SiH](C)C.[C-]#[NH+]; ΔE 104 ± 3 kJ/mol; activation energy 324 ± 3 kJ/mol
4. C#N.CC(C#CCl)[SiH](C)C; ΔE 41 ± 3 kJ/mol; activation energy 399 ± 3 kJ/mol